Isomers by computed energy, kcal/mol (gas phase, electronic energies; best shapes found; machine-learned potential)

CC[Si](N)(N)N=C1C=C1 < CC[Si]1(N)CC=C=NN1 < C=C[C]/N=N/[SiH](N)CC < CC[Si@@]1(N)NNC2=C[C@H]21 < CC[Si@@]1(N)NNC2=C[C@@H]21 < CC[Si]1(N)NN1C1=CC1 < CC[SiH](N)NN=C1C=C1
0.0, 25.2 ± 0.6, 33.5 ± 0.6, 52.1 ± 0.6, 52.4 ± 0.6, 53.7 ± 0.6, 55.1 ± 0.6

CN(C)C=C=CCl < C#CC(Cl)N(C)C < C=[N+](C)[CH-]/C=C\Cl
0.0, 0.7 ± 0.5, 6.6 ± 0.5

C[BH-]1O/C(=[NH+]\S)S1 < CBSC(=O)NS < CBS/C(O)=N\S
0.0, 5.4 ± 0.5, 17.0 ± 0.5

C#CC(OC(C)=O)OC(C)=O < CC(=O)OC=C=COC(C)=O < C=C(O)OC=C=COC(C)=O
0.0, 2.1 ± 0.4, 29.7 ± 0.4

C=C=C(C)C(C)=S < C=C(C#CC)SC < C=C=C=C(C)SC < C=[S+][C-](C)C#CC
0.0, 7.9 ± 0.5, 14.1 ± 0.5, 35.3 ± 0.5

CC(=O)OC=C=CS(C)(=O)=O < C#CC(OC(C)=O)S(C)(=O)=O < C=S1(=O)C=CC(OC(C)=O)O1 < CC(=O)OC1C=C=S(C)(=O)O1 < C=S(=O)(O)C=C=COC(C)=O < CC12OC=C(C=S(C)(=O)O1)O2
0.0, 1.6 ± 0.8, 18.6 ± 0.8, 24.8 ± 0.8, 46.3 ± 0.8, 55.4 ± 0.8

CC(=O)/C(C=O)=C/O < CC(=O)O/C=C/C=O < C#CC(O)OC(C)=O < CC(=O)OC=C=CO < C=C(O)OC=C=CO
0.0, 3.4 ± 0.3, 27.5 ± 0.3, 31.0 ± 0.3, 59.2 ± 0.3

C[C@@]12NC[C@@H](N1)[SiH2]C2=O < CC1=NCC(N)[SiH2]C1=O < C=C(N)[SiH2]C(=O)C(C)=N < C=C1NCC(N)[SiH2]C1=O < C=C(NC)C(=O)[SiH2]C=N < C=NC(=C)C(=O)[SiH2]CN < C=C1[CH-]O[SiH]2C(N)C[NH+]12 < CC1=[NH+]CC(N)[SiH]=C1[O-] < C=C1N2C[C@@H](N)[SiH2][C@@]12O
0.0, 4.2 ± 0.6, 5.0 ± 0.6, 7.7 ± 0.6, 18.4 ± 0.6, 22.3 ± 0.6, 30.9 ± 0.7, 32.7 ± 0.7, 36.9 ± 0.6

F[C@@H]1CC[Si@H]2SC(S)=C12 < FC1=C(C(=S)S)[SiH2]CC1 < FC1=CC[SiH2]C1=C(S)S < FC12CC[SiH2]C1=C(S)S2
0.0, 1.1 ± 0.7, 11.3 ± 0.7, 17.2 ± 0.7

CCC1=NCC=CS1 < CCC1N=CC=CS1 < C/C=C1\NCC=CS1 < C=C/C=N\C(=S)CC < C/C=C1\SCC2CN12
0.0, 2.7 ± 0.6, 11.8 ± 0.6, 15.4 ± 0.6, 20.4 ± 0.6